Calculated reaction energies (gas phase, electronic energies; reactants and products apart; closed-shell steps only; machine-learned potential)

From CCPC1(C=N)NCN1
1. CC/P=C(\C=N)NCN; energy change -18.1 ± 0.6 kcal/mol
2. C=N.CCPC(=N)C=N; energy change 4.8 ± 0.6 kcal/mol  (retro-[2+2] cycloaddition)
3. CC/P=C(/C=N)NCN; energy change -19.4 ± 0.6 kcal/mol
4. CCPC1([C-]=N)NC[NH2+]1; energy change 57.2 ± 0.7 kcal/mol  ([1,3] hydrogen shift)

* * *

From CC(=O)ONC(=O)NC(=O)O
1. CC(=O)ON/C(O)=N\C(=O)O; energy change 14.9 ± 0.8 kcal/mol  ([1,3] hydrogen shift)
2. CC(=O)O/N=C(/O)NC(=O)O; energy change 16.9 ± 0.8 kcal/mol  ([1,3] hydrogen shift)
3. CC(=O)ON.O=C=NC(=O)O; energy change 26.7 ± 0.8 kcal/mol
4. CC1(O)ONC(=O)N=C(O)O1; energy change 29.6 ± 0.8 kcal/mol
5. CC(=O)ON1C(=O)NC1(O)O; energy change 33.2 ± 0.8 kcal/mol
6. CC(=O)ONC(=O)N=C=O.O; energy change 25.9 ± 0.8 kcal/mol  (loss of water)

* * *

From C=CN(/C(F)=C/C)C(C)(C)C
1. CC1CC=[N+](C(C)(C)C)[C-]1F; energy change 16.8 ± 0.8 kcal/mol  (ring closure (ring of 5))
2. C#C.CC/C(F)=N/C(C)(C)C; energy change 24.4 ± 0.8 kcal/mol  (loss of acetylene)
3. C[C@@H]1CC=N[C@@]1(F)C(C)(C)C; energy change -30.1 ± 0.8 kcal/mol

* * *

From CC1(S)C[SiH2]NO1
1. CC(=S)C[SiH2]NO; energy change 5.5 ± 0.5 kcal/mol
2. CC1=C[SiH2]NO1.S; energy change 15.0 ± 0.5 kcal/mol  (loss of hydrogen sulfide)

* * *

From C[Si](C)(Cl)CCC#N
1. C[Si](C)(Cl)N=C1CC1; energy change 25.6 ± 0.6 kcal/mol
2. C[Si](C)=CCC#N.Cl; energy change 79.3 ± 0.6 kcal/mol  (loss of hydrogen chloride)
3. C=[Si](C)CCC#N.Cl; energy change 81.1 ± 0.6 kcal/mol  (loss of hydrogen chloride)
4. C=C.C[Si](C)(Cl)C#N; energy change 22.5 ± 0.6 kcal/mol  (loss of ethylene)
5. C[Si]1(Cl)CC[C]NC1; energy change 48.6 ± 0.6 kcal/mol
6. C[Si](C)(Cl)CC=C=N; energy change 26.3 ± 0.6 kcal/mol
7. C[Si]1(Cl)CCC(=N)C1; energy change 4.9 ± 0.6 kcal/mol
8. C=[Si](C)Cl.CCC#N; energy change 56.2 ± 0.6 kcal/mol
9. C[Si](C)(Cl)C1CC1=N; energy change 35.9 ± 0.6 kcal/mol

* * *

From N=C(O)O.NC1(F)OO1
1. N=C(F)OO.NC(=O)O; energy change -18.9 ± 0.6 kcal/mol

* * *

From COc1ccc(NC(=O)NCC(C)=O)cc1
1. COc1ccc([NH2+]/C([O-])=N/CC(C)=O)cc1; energy change 34.0 ± 1.1 kcal/mol  ([1,3] hydrogen shift)

* * *

From C=NCC(N)(C#N)NOC
1. C=NCN=C=C(N)NOC; energy change 35.9 ± 0.7 kcal/mol  ([3,3] sigmatropic shift)
2. C=NC/C(C#N)=N/OC.N; energy change 8.0 ± 0.7 kcal/mol  (loss of ammonia)
3. C=NC/C(C#N)=N\OC.N; energy change 8.7 ± 0.7 kcal/mol  (loss of ammonia)
4. C=NC.CONC(=N)C#N; energy change 19.9 ± 0.7 kcal/mol
5. CONC1(C#N)CNCN1; energy change -5.9 ± 0.7 kcal/mol

* * *

From CCCC1(CCC(=O)Cl)CO1
1. CCCC1(CC=C=O)CO1.Cl; energy change 28.5 ± 0.8 kcal/mol  (loss of hydrogen chloride)
2. CCCC(C=O)CCC(=O)Cl; energy change -17.1 ± 0.8 kcal/mol
3. CC/C=C(/CO)CCC(=O)Cl; energy change -9.1 ± 0.8 kcal/mol
4. CCC/C(=C\CC(=O)Cl)CO; energy change -8.2 ± 0.8 kcal/mol
5. CC/C=C(\CO)CCC(=O)Cl; energy change -7.6 ± 0.8 kcal/mol
6. CCC/C(=C/CC(=O)Cl)CO; energy change -8.3 ± 0.8 kcal/mol

* * *

From CC(=C=C[C@@H](C)N)[C@H](O)CN
1. C=N.CC(=C=CC(C)N)CO; energy change 26.7 ± 0.8 kcal/mol

* * *

From CC1CC(=O)C(C)(C)C1=N
1. CC1C=C(O)C(C)(C)C1=N; energy change 9.7 ± 0.7 kcal/mol  ([1,3] hydrogen shift)
2. C.CC1(C)C(=N)C=CC1=O; energy change 14.2 ± 0.7 kcal/mol  (loss of methane)
3. C[C@@H]1C(=N)C(C)(C)[C@H]1C=O; energy change 24.7 ± 0.7 kcal/mol
4. CC1[C]NC(C)(C)C(=O)C1; energy change 39.6 ± 0.7 kcal/mol  ([1,2] shift of a group)
5. CCCC(=O)C(C)(C)C#N; energy change 2.5 ± 0.7 kcal/mol

* * *

From O=C(NBr)Nc1ccc(Cl)cc1
1. NBr.O=C=Nc1ccc(Cl)cc1; energy change 21.1 ± 0.8 kcal/mol
2. [O-]/C(=N\Br)[NH2+]c1ccc(Cl)cc1; energy change 28.2 ± 0.8 kcal/mol  ([1,3] hydrogen shift)
3. O/C(=N/c1ccc(Cl)cc1)NBr; energy change 15.1 ± 0.8 kcal/mol  ([1,3] hydrogen shift)
4. N=C1C=CC(Cl)=CC1.O=C=NBr; energy change 53.2 ± 0.9 kcal/mol
5. O=C(/N=C1\C=CC(Cl)=CC1)NBr; energy change 31.4 ± 0.9 kcal/mol  (hydrogen shift)